Loss of hydrogen, calculated (electronic energies, gas phase; products apart; closed-shell steps only; from a machine-learned potential)

barrier, reaction energy in eV
CC1(C)[BH2-][OH+]1 → CC1(C)BO1.[H][H]: 1.60 ± 0.02, 0.37 ± 0.02
CC(S)C(O)=C=N → C/C(S)=C(\O)C#N.[H][H]: 2.91 ± 0.02, 0.17 ± 0.02
CNC(C)[BH2-][NH+](N)COCS → CNC(C)[BH-]1N[NH+]1COCS.[H][H]: 2.95 ± 0.03, 0.85 ± 0.03
CCN=C=N → C/C=N/C#N.[H][H]: 3.29 ± 0.02, 1.15 ± 0.02
N=C=NCBr → N#C/N=C/Br.[H][H]: 3.53 ± 0.02, 1.39 ± 0.02
NCCC(O)CN → NCCC(=O)CN.[H][H]: 3.98 ± 0.02, 1.05 ± 0.02